Isomers, calculated energies in kcal/mol (gas phase, electronic energies; best shapes found; ±0.6 kcal/mol)

isomer,energy
C[C@@H](F)[C@@H](C)CC=S,0.0
C=C([C@H](C)S)[C@@H](C)F,1.8
C[C@@H](F)[C@@]1(C)C[C@@H]1S,6.0